Loss of methane, calculated reaction energy and barrier (electronic energies, gas phase; products apart; closed-shell steps only; ±0.6 kcal/mol)

reaction energy, barrier in kcal/mol
- CC(N)(F)OCF → C.N=C(F)OCF: 18.5, 106.7
- CNCC(=O)C(F)C(C)=N → C.CNCC(=O)C(F)C#N: 13.4, 104.4
- CCC(C)(O)P(C)CO → C.CCC(=O)P(C)CO: 7.0, 83.5
- CCCN(C)COC → C.CCCN(C)C=O: -20.5, 97.5
- CC(O)/C=N/N → C.N/N=C/C=O: 10.3, 91.4
- CCC(C)(O)C(=S)C#N → C.CCC(=O)C(=S)C#N: 14.9, 95.7